Isomers by computed energy, kcal/mol (gas phase, electronic energies; best shapes found)

O=CCC/C=C/c1cccs1  0.0
C=C/C=C1\SC=CC1CC=O  17.1 ± 0.8
C=COC(C=C)c1cccs1  22.4 ± 0.8

O=C1CCSC1  0.0
CC1SCC1=O  12.0 ± 0.4
CCC(=O)C=S  17.3 ± 0.4
C=CC(=O)CS  17.8 ± 0.4
CC1=C(O)CS1  25.5 ± 0.4
CC1SC=C1O  27.4 ± 0.4

CC(=N)C(=O)C(C)NC(C)=O  0.0
CC(=N)[C@@]1(O)OC(C)=N[C@@H]1C  5.0 ± 0.8
CC(=N)C(=O)C(C)/N=C(\C)O  14.1 ± 0.8
C=C(O)NC(C)C(=O)C(C)=N  25.5 ± 0.8

CC1=CC[C@@](C)(CF)[C@H]1O  0.0
C[C@@]1(CF)CC[C@]2(C)O[C@H]12  7.6 ± 0.7
C/C(C=O)=C/CC(C)CF  8.1 ± 0.7
C/C=C/CC(C)(C=O)CF  12.1 ± 0.7

O=CCC/C=C\F  0.0
O=CCC/C=C/F  0.9 ± 0.5
C=COC(F)C=C  12.7 ± 0.5
F[C@@H]1O[C@H]2CC[C@@H]12  15.6 ± 0.5
C=C[C-](F)/[O+]=C/C  54.7 ± 2.1

O=C=NC1=C(O)CC=N1  0.0
CC1N=C(N=C=O)C1=O  11.3 ± 0.6
O=C1CC2(O)C=NC2=N1  45.8 ± 0.6
O=C=NC1=N[C@@H]2C[C@]12O  46.6 ± 0.6
O=CN=C=NC1CC1=O  50.5 ± 0.6